Calculated reactions, lowest barriers found (gas phase, electronic energies; reactants and products apart; closed-shell steps only; from a machine-learned potential)

# C[Si](C)(C)C1C[NH+]1[B-](F)(F)F
→ C[Si](C)(C)C1CN1B(F)F.F: ΔE = 41.0 ± 0.8 kcal/mol   Ea = 46.2 ± 0.8 kcal/mol  (loss of hydrogen fluoride)
→ C[Si](C)(C)C/C=[NH+]/[B-](F)(F)F: ΔE = -18.5 ± 0.8 kcal/mol   Ea = 52.0 ± 2.1 kcal/mol
→ C[Si](C)(C)C(F)CNB(F)F: ΔE = 11.4 ± 0.8 kcal/mol   Ea = 53.1 ± 0.8 kcal/mol
→ C[Si](C)(C)C(CF)NB(F)F: ΔE = 11.7 ± 0.8 kcal/mol   Ea = 56.0 ± 0.8 kcal/mol
→ CC(CNB(F)F)[Si](C)(C)F: ΔE = -35.4 ± 0.8 kcal/mol   Ea = 68.2 ± 0.8 kcal/mol

---

# COC(=O)C(C)(C)S
→ COC1(O)SC1(C)C: ΔE = 22.3 ± 0.6 kcal/mol   Ea = 35.4 ± 0.6 kcal/mol
→ CC1(C)SC1=O.CO: ΔE = 35.2 ± 0.6 kcal/mol   Ea = 46.6 ± 0.6 kcal/mol  (loss of methanol)
→ CC(C)=S.CO[C]O: ΔE = 66.7 ± 0.6 kcal/mol   Ea = 64.7 ± 0.6 kcal/mol
→ C=C(C)C(=O)OC.S: ΔE = 19.3 ± 0.6 kcal/mol   Ea = 65.3 ± 0.7 kcal/mol  (loss of hydrogen sulfide)
→ C=O.CC(C)(S)C=O: ΔE = 33.3 ± 0.6 kcal/mol   Ea = 81.4 ± 0.6 kcal/mol  (loss of formaldehyde)
→ CC(C)(S)C1(O)CO1: ΔE = 26.3 ± 0.6 kcal/mol   Ea = 90.8 ± 0.6 kcal/mol

---

# NCC1=CCOC1CCl
→ C=C1OCC=C1CN.Cl: ΔE = 9.4 ± 0.6 kcal/mol   Ea = 62.0 ± 0.6 kcal/mol  (loss of hydrogen chloride)
→ NC/C(=C/CCl)CC=O: ΔE = -0.1 ± 0.6 kcal/mol   Ea = 74.9 ± 2.1 kcal/mol
→ C=C1C=COC1CCl.N: ΔE = 8.0 ± 0.6 kcal/mol   Ea = 78.2 ± 0.6 kcal/mol  (loss of ammonia)

---

# C/C=C\N(CC)C(C)(C)N
→ CC(C)=N.CC/C=N/CC: ΔE = 5.1 ± 0.7 kcal/mol   Ea = 37.6 ± 0.7 kcal/mol

---

# N#CC1=C2NC12.OC1CCN1O
→ N=C=C1[C@@H]2N[C@]12[C@]1(O)CCN1O: ΔE = -10.0 ± 0.9 kcal/mol   Ea = 77.0 ± 2.2 kcal/mol  (addition)
→ N=C=C1[C@@H]2N[C@]12[C@H]1CN(O)[C@H]1O: ΔE = -11.8 ± 0.9 kcal/mol   Ea = 95.6 ± 1.1 kcal/mol  (addition)

---

# C[C@@H]1C=CPO[C@]1(C)O
→ CC(=O)C(C)/C=C\PO: ΔE = 4.2 ± 0.6 kcal/mol   Ea = 45.3 ± 0.6 kcal/mol
→ C/C=C/C=P.CC(=O)O: ΔE = 21.5 ± 0.6 kcal/mol   Ea = 49.4 ± 0.7 kcal/mol  (retro-[4+2] cycloaddition)
→ C/C(O)=C(C)/C=C\PO: ΔE = 13.9 ± 0.6 kcal/mol   Ea = 52.3 ± 0.6 kcal/mol
→ C=C(O)C(C)/C=C\PO: ΔE = 17.0 ± 0.6 kcal/mol   Ea = 54.0 ± 0.6 kcal/mol
→ C[C@@H]1CC=PO[C@]1(C)O: ΔE = -6.8 ± 0.6 kcal/mol   Ea = 62.3 ± 0.6 kcal/mol  ([1,3] hydrogen shift)
→ C.CC1(O)C=CC=PO1: ΔE = 11.2 ± 0.6 kcal/mol   Ea = 71.4 ± 0.6 kcal/mol  (loss of methane)
→ C[C@@H]1[C@H]2CPO[C@]1(C)O2: ΔE = 10.3 ± 0.6 kcal/mol   Ea = 74.2 ± 0.6 kcal/mol
→ CC/C=C\POC(C)=O: ΔE = -1.4 ± 0.6 kcal/mol   Ea = 88.8 ± 0.6 kcal/mol
→ C.CC1C=CPOC1=O: ΔE = 4.0 ± 0.6 kcal/mol   Ea = 90.4 ± 0.6 kcal/mol  (loss of methane)